Easiest reactions found, calculated (electronic energies, gas phase; products apart; machine-learned potential)

Start: COC/C=C1\CC(C)S1
* C=C[C@@H]1C[C@@H](C)S1.C=O, Ea = 50.5 ± 0.7 kcal/mol; energy change 11.9 ± 0.6 kcal/mol
* C=CC/C(S)=C\COC, Ea = 54.8 ± 2.1 kcal/mol; energy change 6.9 ± 0.6 kcal/mol

* * *

Start: C=C(CF)C(S)N/C=C(/C)O
* CC(=O)[C@@H]1C[C@@H](CF)[C@@H](S)N1, Ea = 45.6 ± 0.8 kcal/mol; energy change -25.4 ± 0.8 kcal/mol